Calculated reactions, lowest barriers found (gas phase, electronic energies; products apart, ions in contact; closed-shell steps only)

Reactions of CC#CC1=CC(=O)OC1([O-])F

| product | barrier (kcal/mol) | reaction energy (kcal/mol) | kind |
|---|---|---|---|
| CC#CC1=CC([O-])(F)OC1=O | 17 ± 1 | 0 ± 1 |  |
| C=C=C=C1C=C([O-])OC1=O.F | 25 ± 1 | -1 ± 1 | loss of hydrogen fluoride |
| C/[C-]=C(\F)C1=CC(=O)OC1=O | 28 ± 1 | 20 ± 1 | [1,3] shift of a group |

Reactions of CC(C=S)/C(=C/O)C/N=C/Br

| product | barrier (kcal/mol) | reaction energy (kcal/mol) | kind |
|---|---|---|---|
| CC1=CSN(CBr)C/C1=C\O | 47 ± 1 | -9 ± 1 |  |
| C[C@@H](C=S)[C@@H](C=O)C/N=C/Br | 69 ± 1 | -3 ± 1 | [1,3] hydrogen shift |

Reactions of FC1=N[C@@H]2[C@H](Br)[C@H]12

| product | barrier (kcal/mol) | reaction energy (kcal/mol) | kind |
|---|---|---|---|
| FC1=CC(Br)C=N1 | 26 ± 2 | -40 ± 1 | ring opening |
| FC1=N[C]C(Br)C1 | 53 ± 1 | 18 ± 2 |  |
| FC1=C/C(=C/Br)N1 | 66 ± 1 | -8 ± 1 |  |
| FC1N=C/C1=C/Br | 70 ± 2 | -13 ± 1 |  |

Reactions of OC[N+]#CC[SiH3]

| product | barrier (kcal/mol) | reaction energy (kcal/mol) | kind |
|---|---|---|---|
| C=C=NC[OH+][SiH3] | 38 ± 1 | 16 ± 1 | [1,5] shift of a group |
| [OH2+]CN=C=C[SiH3] | 45 ± 1 | 38 ± 1 | [1,5] hydrogen shift |
| C=C=[N+]([SiH3])CO | 51 ± 1 | 5 ± 1 | [1,3] shift of a group |

Reactions of O=C1CN[C@@H]2[C@H](F)N12

| product | barrier (kcal/mol) | reaction energy (kcal/mol) | kind |
|---|---|---|---|
| [O-]C1=NC(F)C=[NH+]C1 | 7 ± 1 | 5 ± 1 | ring opening |

Reactions of CCO[C@@H](C)[C@@H](C)[C@@H](C)N

| product | barrier (kcal/mol) | reaction energy (kcal/mol) | kind |
|---|---|---|---|
| C.CCO[C@@H](C)[C@@H](C)C=N | 87 ± 2 | 15 ± 1 | loss of methane |

Reactions of CC(C)C(C)(O)CN

| product | barrier (kcal/mol) | reaction energy (kcal/mol) | kind |
|---|---|---|---|
| C=C(CN)C(C)C.O | 70 ± 1 | 18 ± 1 | loss of water |
| CC(C)=C(C)CN.O | 71 ± 1 | 17 ± 1 | loss of water |
| C.CC(C)C(=O)CN | 87 ± 1 | 9 ± 1 | loss of methane |
| CC(=O)CN.CCC | 87 ± 1 | 12 ± 1 |  |
| CC(=O)C(C)C.CN | 89 ± 1 | 13 ± 1 | loss of methylamine |
| C=N.CC(C)C(C)O | 108 ± 1 | 26 ± 1 |  |

Reactions of CC1=C(CN(C)CS)C1

| product | barrier (kcal/mol) | reaction energy (kcal/mol) | kind |
|---|---|---|---|
| CC1=C(C[NH+](C)C[S-])C1 | 28 ± 1 | 16 ± 1 | [1,3] hydrogen shift |
| C[C@@H]1C[C@]12CN(C)CS2 | 50 ± 2 | -40 ± 1 |  |
| C=C1C[C-]1C[NH+](C)CS | 52 ± 1 | 50 ± 1 | [1,5] hydrogen shift |